Calculated reaction path (gas phase, electronic energies; ±2 kJ/mol)

O=C(CO)ON=S → N#SOC(=O)CO ([2,3] sigmatropic shift)

Reactant (Å):
O 1.19 0.22 -0.68
C 0.14 0.19 -0.09
C -0.82 -0.97 -0.14
O -0.27 -2.03 -0.86
O -0.37 1.19 0.67
N 0.44 2.42 0.68
S 1.79 2.27 1.42
H -1.04 -1.28 0.89
H -1.75 -0.62 -0.59
H 0.56 -1.72 -1.24

Transition state (Å), 27 kJ/mol above it:
O 1.13 0.32 -0.65
C -0.04 0.33 -0.27
C -0.82 -0.96 -0.18
O -0.10 -2.02 -0.74
O -0.66 1.40 0.13
N 0.51 2.36 1.28
S 1.90 1.87 1.25
H -1.05 -1.14 0.87
H -1.77 -0.83 -0.71
H 0.77 -1.66 -0.95

Product (Å), at -107 kJ/mol:
O 0.70 0.56 0.39
C -0.50 0.37 -0.21
C -0.83 -1.10 -0.37
O 0.28 -1.94 -0.44
O -1.24 1.27 -0.53
N 2.20 2.52 1.42
S 1.26 2.24 0.35
H -1.49 -1.35 0.47
H -1.40 -1.21 -1.29
H 0.89 -1.69 0.26

Changing bonds at start, saddle and product (Å; atoms numbered as listed): O5–N6 1.47, 1.90, 4.14; O1–S7 2.99, 2.56, 1.77